Computed reactions, easiest found (electronic energies, gas phase; reactants and products apart; closed-shell steps only; machine-learned potential, ±2 kJ/mol)

From C[SiH2][C@]1(Cl)OC[C@H]1S
1. C[Si@H](Cl)[C@H]1OC[C@H]1S; barrier 127 kJ/mol, energy change -140 kJ/mol
2. C[C@]1([SiH2]Cl)OC[C@H]1S; barrier 162 kJ/mol, energy change -108 kJ/mol
3. C[Si@H]1OC[C@@H](S)[C@H]1Cl; barrier 200 kJ/mol, energy change -232 kJ/mol
4. C/[SiH]=C1\OCC1S.Cl; barrier 215 kJ/mol, energy change +171 kJ/mol
5. C[SiH2]C(=O)C(S)CCl; barrier 277 kJ/mol, energy change -71 kJ/mol
6. C/[SiH]=C(/Cl)C(S)CO; barrier 291 kJ/mol, energy change +44 kJ/mol
7. COC(Cl)(C=S)[SiH2]C; barrier 318 kJ/mol, energy change +8 kJ/mol
From C/N=C(\Cl)ON.ClC1CP1
1. CN([C@H](Cl)ON)P1C[C@@H]1Cl; barrier 280 kJ/mol, energy change -78 kJ/mol
From CC[C@]1(F)C[Si@H]1N
1. C=C(CC)[SiH](N)F; barrier 99 kJ/mol, energy change -292 kJ/mol
2. CCC1=C[SiH]1N.F; barrier 220 kJ/mol, energy change +35 kJ/mol
3. C=C(F)[SiH](N)CC; barrier 260 kJ/mol, energy change -81 kJ/mol
4. C[C@@]1(F)CC[Si@@H]1N; barrier 296 kJ/mol, energy change -83 kJ/mol